Computed reactions, easiest found (gas phase, electronic energies; relative to separate molecules; products apart, ions in contact; closed-shell steps only; machine-learned potential)

reaction, reaction energy, barrier (kcal/mol)
FC(=C=S)[C@]1(Br)SC[C@@H](F)S1>>F/C(C(=S)Br)=C1\SCC(F)S1,-24 ± 1,21 ± 1
FC(=C=S)[C@]1(Br)SC[C@@H](F)S1>>FC1=C(Br)SCC(F)SC1=S,-12 ± 1,31 ± 1
FC(=C=S)[C@]1(Br)SC[C@@H](F)S1>>FC1=C(Br)SC(F)CSC1=S,-16 ± 1,50 ± 1
FC(=C=S)[C@]1(Br)SC[C@@H](F)S1>>F[C@@H]1CS[C@](F)(C(Br)=C=S)S1,-9 ± 1,54 ± 1
FC(=C=S)[C@]1(Br)SC[C@@H](F)S1>>F.FC(=C=S)C1(Br)SC=CS1,9 ± 1,60 ± 1
FC(=C=S)[C@]1(Br)SC[C@@H](F)S1>>F/C=C/SC(S)(Br)C(F)=C=S,22 ± 1,72 ± 1
FC(=C=S)[C@]1(Br)SC[C@@H](F)S1>>F/C=C\SC(S)(Br)C(F)=C=S,22 ± 1,78 ± 1
CC(/C=C/CN)CF>>C=C(C)/C=C/CN.F,6 ± 1,62 ± 1
CC(/C=C/CN)CF>>CC(/C=[C-]/C[NH3+])CF,68 ± 1,69 ± 1
CC(/C=C/CN)CF>>C[C@H](CF)[C@H]1C[C@@H]1N,6 ± 1,73 ± 1
CC(/C=C/CN)CF>>C=C/C=C(\C)CF.N,9 ± 1,76 ± 1
CC(/C=C/CN)CF>>CC(C)(F)/C=C/CN,-7 ± 1,77 ± 1
CC(/C=C/CN)CF>>C[C@H](CF)C[C@H]1CN1,9 ± 1,79 ± 1
CNN=C=C=S.CSC(=O)NN>>C/N=[NH+]\C#C[S-].CSC(=O)NN,9 ± 1,31 ± 1
CNN=C=C=S.CSC(=O)NN>>CNN=C=C[S-].CSC(=O)N=[NH2+],18 ± 2,43 ± 2
CC1CO/C(=C/O)S1>>C=CCOC(=S)CO,5 ± 1,49 ± 1
CC1CO/C(=C/O)S1>>CC1CO/C(=C/[O-])[SH+]1,44 ± 1,52 ± 1
CC1CO/C(=C/O)S1>>C=CC.O=CC(=O)S,11 ± 1,57 ± 1
CC(F)(Cl)CC=N>>C/C(F)=C/C=N.Cl,16 ± 1,55 ± 1
CC(F)(Cl)CC=N>>C/C(F)=C\C=N.Cl,17 ± 1,55 ± 1
CC(F)(Cl)CC=N>>C=C(F)CC=N.Cl,22 ± 1,56 ± 1
CC(F)(Cl)CC=N>>C=C(Cl)CC=N.F,18 ± 1,65 ± 1
CC(F)(Cl)CC=N>>C[C@H](F)[C@H](Cl)C=N,4 ± 1,78 ± 1
CC(F)(Cl)CC=N>>CC(C)(F)Cl.[C-]#[NH+],22 ± 1,88 ± 1
CNCC1=C2CC12>>C1=C2CNCC2C1,-50 ± 1,31 ± 1
CNCC1=C2CC12>>C=C1C=C1CNC,-20 ± 1,39 ± 1
CNCC1=C2CC12>>CNCC1=CC=C1,-10 ± 1,54 ± 1